Calculated barriers (gas phase, electronic energies; closed-shell steps only; machine-learned potential, ±0.7 kcal/mol)

Reactant: O=C=C(Cc1cccs1)B(O)O
Product: O=C=C1CC2(CC=CS2)OB1O
Barrier: 64.0 kcal/mol

Reactant: O=C=C(Cc1cccs1)B(O)O
Product: C=C1SC=CC1OC#CB(O)O
Barrier: 69.6 kcal/mol

Reactant: O=C=C(Cc1cccs1)B(O)O
Product: C=C=CC(=S)CC(=C=O)B(O)O
Barrier: 109.5 kcal/mol

Reactant: C#CCC(=C=O)CC(N)=O
Product: C#CCC(=C=O)CC(=N)O
Barrier: 46.9 kcal/mol

Reactant: C#CCC(=C=O)CC(N)=O
Product: NC1(O)C=C=CC(=C=O)C1
Barrier: 64.1 kcal/mol

Reactant: C#CCC(=C=O)CC(N)=O
Product: C#C/C=C1\CC(N)(O)C1=O
Barrier: 64.8 kcal/mol

Reactant: C#CCC(=C=O)CC(N)=O
Product: C#C/C=C1\CC(N)OC1=O
Barrier: 69.5 kcal/mol

Reactant: CC(=O)C(=C=O)Cc1ccco1
Product: C=C(O)C(=C=O)Cc1ccco1
Barrier: 67.5 kcal/mol